Easiest reactions found, calculated (gas phase, no zero-point energy; reactants and products apart; closed-shell steps only)

From OCCC1OCCP1
  OCC/C=P/CCO   barrier 59.2 ± 0.6 kcal/mol; reaction energy 11.9 ± 0.6 kcal/mol
  OCC/C=P\CCO   barrier 61.9 ± 0.6 kcal/mol; reaction energy 13.7 ± 0.6 kcal/mol
  OC/C=C/PCCO   barrier 68.3 ± 0.6 kcal/mol; reaction energy 13.5 ± 0.6 kcal/mol
  C1CP2OCCC2O1.[H][H]   barrier 72.1 ± 0.6 kcal/mol; reaction energy 5.3 ± 0.6 kcal/mol  (loss of hydrogen)
  C=CC1OCCP1.O   barrier 73.6 ± 0.6 kcal/mol; reaction energy 14.5 ± 0.6 kcal/mol  (loss of water)
  C=CPC(O)CCO   barrier 80.0 ± 0.6 kcal/mol; reaction energy 13.2 ± 0.6 kcal/mol
  C=O.CC1OCCP1   barrier 94.9 ± 0.6 kcal/mol; reaction energy 20.1 ± 0.6 kcal/mol  (loss of formaldehyde)

From CC(C)=C(C)O.NC1=C(CCl)C1
  C=C(C)[C@@](C)(O)[C@@]1(CCl)C[C@@H]1N   barrier 27.9 ± 0.8 kcal/mol; reaction energy -42.3 ± 0.8 kcal/mol  (addition)
  C[C@@H](O)C(C)(C)[C@]1(CCl)CC1=N   barrier 43.1 ± 0.9 kcal/mol; reaction energy -30.9 ± 0.8 kcal/mol  (addition)

From C=C(S)C(=S)CNNC
  C=C(S)C(=C)S.CN=N   barrier 25.7 ± 0.7 kcal/mol; reaction energy 14.7 ± 0.6 kcal/mol
  CNNCC1(S)CC1=S   barrier 34.5 ± 0.6 kcal/mol; reaction energy 18.3 ± 0.6 kcal/mol
  CNNC/C(S)=C1\CS1   barrier 34.6 ± 2.1 kcal/mol; reaction energy 8.8 ± 0.6 kcal/mol
  C/N=N/C/C(S)=C(\C)S   barrier 42.1 ± 2.1 kcal/mol; reaction energy -10.6 ± 0.6 kcal/mol
  CNNCC(=S)C(C)=S   barrier 59.8 ± 0.7 kcal/mol; reaction energy -4.4 ± 0.6 kcal/mol  ([1,3] hydrogen shift)

From NCC(O)S.O=C(CO)CF
  OC[C@@](O)(CF)NC[C@@H](O)S   barrier 38.2 ± 0.8 kcal/mol; reaction energy -10.4 ± 0.8 kcal/mol  (addition)
  NC[C@@H](O)S[C@@](O)(CO)CF   barrier 45.0 ± 0.8 kcal/mol; reaction energy -11.7 ± 0.8 kcal/mol  (addition)
  CF.O=C(CO)NCC(O)S   barrier 66.8 ± 0.8 kcal/mol; reaction energy -13.6 ± 0.8 kcal/mol